Calculated reactions, lowest barriers found (gas phase, electronic energies; reactants and products apart; closed-shell steps only)

reaction, barrier, reaction energy (kJ/mol)
c1ccc(C(c2ccccc2)C2CO2)cc1 >> CC(=O)C(c1ccccc1)c1ccccc1  267 ± 9  -113 ± 3
CC#CC(C)NC >> C=N.CC=C=CC  206 ± 2  77 ± 2
CC#CC(C)NC >> C#CC.C[C]NC  317 ± 2  219 ± 2
CC#CC(C)NC >> C.C=C=C=CNC  339 ± 9  106 ± 2
CC#CC(C)NC >> C/C=C1\C(C)N1C  376 ± 2  25 ± 2
C=COC.N#C/C=C/C(F)F >> COCCC(C#N)C=C(F)F  163 ± 3  -73 ± 3
C=COC.N#C/C=C/C(F)F >> CO[C@H]1CC2=N[C@@H]2[C@H]1C(F)F  241 ± 9  78 ± 3
C=COC.N#C/C=C/C(F)F >> COCCN=C=C=CC(F)F  244 ± 3  93 ± 3
CC(C)(O)C1=CCN1 >> C=CC(=N)C(C)(C)O  128 ± 2  -75 ± 2
CC(C)(O)C1=CCN1 >> C=C(C)C1=CCN1.O  277 ± 2  49 ± 2
CC(C)(O)C1=CCN1 >> C.CC(=O)C1=CCN1  366 ± 3  39 ± 2
CC(C)(O)C1=CCN1 >> C=NC(=C)C(C)(C)O  461 ± 3  -47 ± 2
CN(C)C(S)c1ccccc1 >> C=NC.S/C=C1/C=CC=CC1  314 ± 3  182 ± 3
CN(C)C(S)c1ccccc1 >> CN1C[C@H]2C=CCC=C2[C@H]1S  416 ± 3  69 ± 3
CS/C=C/C#N.Cl >> CS/C=C/C(=N)Cl  126 ± 2  -24 ± 2
CS/C=C/C#N.Cl >> CSC(Cl)CC#N  129 ± 2  -59 ± 2
CS/C=C/C#N.Cl >> CSCC(Cl)C#N  218 ± 2  -39 ± 2
CS/C=C/C#N.Cl >> CSCC=C=NCl  268 ± 9  147 ± 2
N#C/C=C/[SiH3].Nc1ccccc1 >> N#C[C@H]1[C@H]([SiH3])[C@@H]2C=C[C@@]1(N)C=C2  108 ± 4  25 ± 4
N#C/C=C/[SiH3].Nc1ccccc1 >> N=C1C=CC=CC1C(=N)/C=C/[SiH3]  177 ± 4  82 ± 4
N#C/C=C/[SiH3].Nc1ccccc1 >> NC1=C[C@H]2N=C=C[C@@H]([SiH3])[C@H]2C=C1  243 ± 4  213 ± 4
N#C/C=C/[SiH3].Nc1ccccc1 >> N=C1C=CC=CC1/N=C/C=C/[SiH3]  244 ± 4  111 ± 4
N#C/C=C/[SiH3].Nc1ccccc1 >> NC1=CC=C[C@H]2N=C=C[C@H]([SiH3])[C@@H]12  252 ± 4  206 ± 4
N#C/C=C/[SiH3].Nc1ccccc1 >> NC1=C[C@H]2[C@@H](C=C1)N=C=C[C@H]2[SiH3]  255 ± 4  216 ± 4
N#C/C=C/[SiH3].Nc1ccccc1 >> N#C/C=C/[SiH3].N=C1C=CC=CC1  257 ± 4  116 ± 4
N#C/C=C/[SiH3].Nc1ccccc1 >> NC1=CC=CC(N=C=C=C[SiH3])C1  291 ± 4  205 ± 4
N#C/C=C\Oc1ccccc1.O=[O+][O-] >> N#C[C@H]1OOO[C@H]1Oc1ccccc1  24 ± 4  -212 ± 4